Reactions found by calculation (gas phase, no zero-point energy; closed-shell steps only; ±0.4 kcal/mol)

reactant: CCC/C=C1/C(CC)[O:3][CH2:2][CH2:1]1
product: CCC/C=C(/C(CC)[OH:3])[CH:1]=[CH2:2]
bonds: broken C1-H4, C2-O3; formed O3-H4
reaction energy: 9.3 kcal/mol
barrier: 80.0 kcal/mol